Computed reactions, easiest found (gas phase, no zero-point energy; relative to separate molecules; products apart, ions in contact)

Start: C/C(=C/N)N=O.C1S[C@H]2CO[C@@H]12
1. C/C(=C/N)[N-]O.C1=[S+][C@H]2CO[C@@H]12; barrier 188 ± 9 kJ/mol; ΔE = 117 ± 9 kJ/mol

* * *

Start: CC[C@H](O)[C@@](C)(O)Cl
1. CCC(O)C(C)=O.Cl; barrier 153 ± 2 kJ/mol; ΔE = 43 ± 2 kJ/mol
2. CC/C(O)=C(\C)O.Cl; barrier 185 ± 2 kJ/mol; ΔE = 86 ± 2 kJ/mol
3. C=C(Cl)C(O)CC.O; barrier 337 ± 2 kJ/mol; ΔE = 97 ± 2 kJ/mol
4. C/C=C\C(C)(O)Cl.O; barrier 342 ± 2 kJ/mol; ΔE = 84 ± 2 kJ/mol
5. CC/C(O)=C(/C)Cl.O; barrier 360 ± 2 kJ/mol; ΔE = 80 ± 2 kJ/mol
6. CC(=O)Cl.CCCO; barrier 390 ± 2 kJ/mol; ΔE = 61 ± 2 kJ/mol
7. CC.CC(O)(Cl)C=O; barrier 400 ± 2 kJ/mol; ΔE = 76 ± 2 kJ/mol